Calculated reactions, lowest barriers found (gas phase, no zero-point energy; products apart; ±0.02 eV)

# CC(=O)OCCBr
→ C=CBr.CC(=O)O: activation energy 2.35 eV, reaction energy 0.74 eV  (loss of acetic acid)
→ Br.C=COC(C)=O: activation energy 2.78 eV, reaction energy 0.89 eV  (loss of hydrogen bromide)
→ CC1(Br)OCCO1: activation energy 2.78 eV, reaction energy 0.58 eV
→ CC(=O)OC(C)Br: activation energy 3.02 eV, reaction energy -0.09 eV
→ C=C(O)OCCBr: activation energy 3.22 eV, reaction energy 1.19 eV  ([1,3] hydrogen shift)
→ C=C=O.OCCBr: activation energy 3.32 eV, reaction energy 1.69 eV  (loss of ketene)
→ C[C]O.O=CCBr: activation energy 4.57 eV, reaction energy 3.61 eV